Loss of methane: 6 computed examples (gas phase, no zero-point energy; products apart; closed-shell steps only; from a machine-learned potential)

reaction energy, barrier in kcal/mol
- COC(Cl)C(=O)Cl → C.O=C(Cl)C(=O)Cl: -1.6 ± 0.5, 91.9 ± 2.1
- CC(=O)CC(Br)CCP(C)C → C.CP(C)CCC(Br)C=C=O: 27.2 ± 0.8, 91.6 ± 0.8
- CC(=O)CCCC(Br)OC(C)=O → C.CC(=O)OC(Br)CCC=C=O: 26.6 ± 0.8, 90.5 ± 0.8
- C[C@]1(N)S[C@@]1(C)N → C.CC1(N)SC1=N: 20.1 ± 0.5, 111.2 ± 0.5
- CN/C(SS)=C(\N)OC → C.COC(=N)C(=N)SS: -5.9 ± 0.7, 68.1 ± 2.1
- CC(=O)NCCC(Br)C=O → C.O=C=NCCC(Br)C=O: 19.0 ± 0.7, 88.0 ± 0.7